Isomers, calculated energies in kcal/mol (gas phase, electronic energies; best shapes found; from a machine-learned potential, ±0.7 kcal/mol)

CCC(=S)C(Br)=C=C(C)C  0.0
CCC(=S)C#CC(C)(C)Br  1.2
CC1SC1=C=CC(C)(C)Br  7.2
CCC(S)=C=C1CC1(C)Br  22.0
CC(C)(Br)C1CCC2=C1S2  25.6